Computed reactions, easiest found (electronic energies, gas phase; products apart; closed-shell steps only; from a machine-learned potential, ±0.5 kcal/mol)

**C/C(N)=C/NCO**
  C/C(N)=C/N.C=O   activation energy 43.1 kcal/mol, energy change 17.4 kcal/mol
  C=[NH+][CH-]C(C)=N.O   activation energy 43.8 kcal/mol, energy change 27.4 kcal/mol
  C=O.CC(N)C=N   activation energy 50.9 kcal/mol, energy change 19.9 kcal/mol
  CC(=N)/C=N/CO.[H][H]   activation energy 76.4 kcal/mol, energy change 28.4 kcal/mol
  C/C(N)=C/O.C=N   activation energy 91.9 kcal/mol, energy change 21.3 kcal/mol
**OCC/C=C1/CN1**
  CN=C=CCCO   activation energy 56.4 kcal/mol, energy change -13.5 kcal/mol
**CCC[C@@](C)(S)[C@H](C)F**
  CCC[C@](C)(F)[C@@H](C)S   activation energy 56.4 kcal/mol, energy change -2.1 kcal/mol
  C=CC(C)(S)CCC.F   activation energy 58.0 kcal/mol, energy change 17.1 kcal/mol
  C=C(CCC)C(C)F.S   activation energy 67.9 kcal/mol, energy change 21.8 kcal/mol
  CCC/C(C)=C(/C)F.S   activation energy 70.0 kcal/mol, energy change 19.4 kcal/mol
  CC(=S)C(C)F.CCC   activation energy 74.3 kcal/mol, energy change 19.8 kcal/mol